Ring closure (ring of 4), calculated (electronic energies, gas phase; closed-shell steps only; machine-learned potential)

(barrier, reaction energy; kcal/mol)
- S=N/N=C1\NC1Cl → Cl[C@H]1N[C@@]12N=NS2: 17.3 ± 0.5, -17.1 ± 0.5
- CP1C/C1=N/C=S → CP1CC12N=CS2: 18.9 ± 0.5, -5.3 ± 0.5
- CCC(=C=S)C(N)F → CCC1=C([S-])[NH2+]C1F: 20.7 ± 0.6, 19.6 ± 0.6
- NC(=C\Br)/C(F)=C(\Cl)OCl → NC1=C(F)[C@](Cl)(OCl)[C@H]1Br: 34.9 ± 0.7, -3.0 ± 0.7
- C=CN=C=C(CC)SC → CC/C(SC)=C1/CC=N1: 38.9 ± 0.6, -3.1 ± 0.6
- CC/C=C(\F)C=N → CCC1NC=C1F: 52.9 ± 0.5, 23.4 ± 0.5
- C=C(O)/C=C(\O)CO → OCC1(O)C=C(O)C1: 55.1 ± 0.3, 13.8 ± 0.3
- COC(C(=O)Br)=C(C)C → COC1=C(Br)OC1(C)C: 57.2 ± 0.6, 31.1 ± 0.6
- CCSC#CC(=N)N → CCSC1=C=C([NH-])[NH2+]1: 61.5 ± 0.6, 55.3 ± 0.6
- O=C1C=CCSC1 → C1=C2CSCC1O2: 82.4 ± 0.5, 62.8 ± 0.5